Easiest reactions found, calculated (gas phase, electronic energies; reactants and products apart; closed-shell steps only; from a machine-learned potential, ±0.6 kcal/mol)

product, barrier, reaction energy (kcal/mol)

O=C1OCC=NO1
C#N.C=O.O=C=O	43.6	-26.0
C=CN=O.O=C=O	44.5	6.6
O=NC1COC1=O	67.8	27.1
O=C/C=N\OC=O	83.2	10.2

BrC1=C[C@@H]2N[C@H]12.P[C@]12CN[C@H]1C2
PC12CC1[NH+](C1[C-](Br)C3NC31)C2	22.9	15.1

CN1C(=N)CCCC1=S
CN1C(=N)CCC=C1S	56.8	15.9
CN1C(=[NH2+])CCC=C1[S-]	77.1	26.3
C[NH+]1C(=N)CCC=C1[S-]	83.5	41.2
C=CC(=N)N(C)C(=C)S	83.7	41.4
CN1C(=S)CCC=C1N	87.2	8.5
CNC(=S)CCC=C=N	89.0	31.0
CCCC(=S)N(C)C#N	110.1	18.1

C[C@@H]1C[C@@H](Cl)OC1=S
CC(CC=O)C(=S)Cl	50.6	14.1
CC1C=COC1=S.Cl	52.0	19.6
CC1=C(S)OC(Cl)C1	60.6	11.2
C[C@H]1C(=S)OC[C@@H]1Cl	76.5	2.2
CC(C=S)CC(=O)Cl	78.9	7.2

CN[C@@]1(C)CO[C@H]1N
C=O.CN/C(C)=C\N	41.5	14.0
C=C(C)NC.NC=O	56.4	-12.4
CNC(C)(C=N)CO	57.4	-7.8
C=C1COC1N.CN	71.4	24.6

O=[N+]([O-])OCCc1ccncc1
O=CCc1ccncc1.O=NO	45.6	-17.7
C=C.O=[N+]([O-])Oc1ccncc1	97.0	30.5

CCNCN(C=N)NC
C=NCC.CN/N=C\N	37.9	14.4
C=N.CCNC/N=C/N	49.4	-2.2
CCNCN([C-]=N)[NH2+]C	62.5	61.4
CCN1CN(NC)C1N	63.9	16.4

BOC(C)(N=N)O[SiH3]
BO[SiH3].CC(=O)N=N	30.0	12.0
B=O.C/C(=N\N)O[SiH3]	39.0	-14.5
CC1(O[SiH3])N=NBO1.[H][H]	41.0	-1.2
CC1(O[SiH3])NNBO1	51.4	-49.3